Computed reactant, transition state and product (gas phase, no zero-point energy; ±3 kJ/mol)

N#CCCCB(O)O → OB(O)N=C1CCC1

Start (Å)
C 0.696 0.183 0.947
C 0.614 -1.207 0.313
C 0.787 -1.168 -1.209
B -0.599 1.065 0.765
O -1.805 0.435 0.893
O -0.447 2.404 0.553
C -0.200 -0.308 -1.864
N -0.981 0.393 -2.347
H 0.847 0.069 2.025
H 1.574 0.718 0.578
H 1.397 -1.856 0.705
H -0.342 -1.668 0.556
H 1.776 -0.786 -1.463
H 0.703 -2.168 -1.634
H -2.573 0.979 0.716
H -1.261 2.897 0.451

Saddle point (Å), 239 kJ/mol above the start
C 0.627 0.117 0.720
C 0.870 -1.358 0.428
C 0.773 -1.275 -1.099
B -0.959 1.006 0.063
O -2.021 0.432 0.774
O -0.630 2.353 0.287
C -0.134 -0.095 -1.098
N -1.037 0.590 -1.511
H 0.303 0.364 1.729
H 1.491 0.727 0.458
H 1.818 -1.751 0.792
H 0.057 -1.964 0.823
H 1.724 -0.993 -1.551
H 0.349 -2.120 -1.637
H -2.430 1.093 1.334
H -0.615 2.859 -0.523

Product (Å), +27 kJ/mol from the start
C 0.849 -0.420 0.848
C 1.313 -1.766 0.229
C 0.793 -1.303 -1.160
B -1.496 1.584 0.017
O -2.262 1.188 1.074
O -1.424 2.919 -0.278
C 0.091 -0.160 -0.453
N -0.840 0.604 -0.813
H 0.244 -0.451 1.751
H 1.666 0.288 0.986
H 2.375 -1.982 0.295
H 0.749 -2.610 0.617
H 1.590 -0.939 -1.808
H 0.155 -1.979 -1.724
H -2.710 1.934 1.475
H -0.907 3.079 -1.067

Changing bonds at start, saddle and product (Å; atoms numbered as listed): C1–B4 1.58, 1.93, 3.19; C1–C7 2.99, 1.98, 1.53; B4–N8 3.21, 1.63, 1.44


COCCCN[N+](=O)[O-] → COCCC/N=[N+](\[O-])O ([1,3] hydrogen shift)

Start (Å)
C -0.422 0.783 0.646
C -0.975 -0.198 -0.372
C -0.082 -1.412 -0.507
N -1.365 1.889 0.767
N -0.974 2.944 1.565
O -0.164 2.708 2.443
O -1.517 4.014 1.344
O 1.186 -0.990 -0.951
C 2.079 -2.073 -1.073
H 0.566 1.134 0.347
H -0.331 0.312 1.621
H -1.062 0.284 -1.348
H -1.971 -0.521 -0.068
H -0.514 -2.123 -1.222
H 0.009 -1.926 0.459
H -1.724 2.279 -0.093
H 1.706 -2.811 -1.789
H 3.026 -1.676 -1.427
H 2.232 -2.566 -0.108

Saddle point (Å), 161 kJ/mol above the start
C -0.336 0.788 0.602
C -0.908 -0.194 -0.404
C -0.058 -1.440 -0.506
N -1.162 1.979 0.626
N -0.977 2.866 1.561
O -0.212 2.860 2.491
O -1.844 3.820 1.267
O 1.219 -1.069 -0.973
C 2.073 -2.183 -1.094
H 0.687 1.055 0.335
H -0.320 0.356 1.606
H -0.966 0.279 -1.384
H -1.920 -0.475 -0.109
H -0.519 -2.156 -1.196
H 0.029 -1.930 0.473
H -1.999 2.908 0.327
H 1.668 -2.916 -1.799
H 3.029 -1.822 -1.464
H 2.223 -2.673 -0.127

Product (Å), +31 kJ/mol from the start
C -0.438 0.744 0.522
C -0.902 -0.294 -0.480
C -0.001 -1.508 -0.483
N -1.324 1.902 0.448
N -1.007 2.778 1.293
O -0.124 2.806 2.130
O -1.816 3.910 1.260
O 1.287 -1.110 -0.899
C 2.190 -2.190 -0.896
H 0.587 1.057 0.318
H -0.452 0.346 1.541
H -0.916 0.144 -1.479
H -1.920 -0.606 -0.243
H -0.395 -2.273 -1.161
H 0.054 -1.950 0.521
H -2.428 3.701 0.538
H 1.867 -2.977 -1.583
H 3.154 -1.808 -1.218
H 2.288 -2.618 0.105

Changing bonds at start, saddle and product (Å; atoms numbered as listed): N4–H16 1.01, 1.28, 2.11; O7–H16 2.26, 1.32, 0.97


FC(F)(F)OCCCOC(F)(F)F → FCCCOC(F)(F)F.O=C(F)F

Start (Å)
C 1.512 0.218 0.153
C 0.011 0.280 0.359
C -0.613 -1.033 -0.052
O 2.214 1.316 0.755
C 2.115 2.508 0.158
F 3.015 3.313 0.691
F 0.911 3.074 0.320
F 2.330 2.447 -1.161
O -2.030 -0.891 0.126
C -2.752 -1.966 -0.211
F -4.023 -1.703 0.019
F -2.616 -2.290 -1.503
F -2.412 -3.054 0.489
H 1.932 -0.651 0.656
H 1.774 0.161 -0.903
H -0.203 0.475 1.409
H -0.430 1.084 -0.227
H -0.254 -1.853 0.571
H -0.405 -1.263 -1.097

Saddle point (Å), 304 kJ/mol above the start
C 1.486 0.191 0.008
C 0.039 0.160 0.291
C -0.563 -1.072 -0.381
O 1.826 1.645 1.625
C 1.940 2.624 0.872
F 3.067 3.343 0.899
F 0.928 3.509 0.811
F 1.942 2.075 -0.542
O -1.973 -0.963 -0.173
C -2.676 -2.057 -0.507
F -3.953 -1.795 -0.334
F -2.478 -2.418 -1.779
F -2.352 -3.114 0.245
H 2.196 -0.196 0.717
H 1.779 0.123 -1.031
H -0.155 0.160 1.357
H -0.424 1.042 -0.151
H -0.197 -1.993 0.075
H -0.355 -1.091 -1.450

Product (Å), +27 kJ/mol from the start
C 1.489 0.456 -0.582
C -0.010 0.447 -0.400
C -0.557 -0.949 -0.577
O 1.815 1.199 2.472
C 1.976 2.323 2.175
F 3.126 2.926 2.049
F 1.029 3.194 1.946
F 1.958 1.759 -0.424
O -1.971 -0.870 -0.335
C -2.645 -2.006 -0.541
F -3.909 -1.806 -0.219
F -2.594 -2.409 -1.817
F -2.177 -3.022 0.196
H 1.988 -0.157 0.167
H 1.784 0.129 -1.577
H -0.255 0.806 0.598
H -0.470 1.116 -1.126
H -0.114 -1.644 0.136
H -0.388 -1.320 -1.589

Bond lengths, start to saddle to product (Å; atoms in order): C1–O4 1.44, 2.20, 3.16; C5–F8 1.34, 1.52, 2.66; C1–F8 2.71, 2.02, 1.39